Isomers by computed energy, kcal/mol (gas phase, electronic energies; best shapes found)

CSC(=O)C(C)=C(C)C  0.0
C[C@H]1CO[C@@]2(C)S[C@@]12C  1.1 ± 0.7
CSC1=C(C)C(C)CO1  10.1 ± 0.6
CS[C]/C(C)=C(/C)CO  64.4 ± 0.6

C[C@H]1[SiH2]C[C@]2(C)CCC[C@H]1C2  0.0
CC1/C=C\CCC(C)(C)C[SiH2]1  19.1 ± 0.8
C=C1CCC[C@@H](C)[C@@H](C)[SiH2]C1  21.5 ± 0.8

C=C1N(C)C=NC1(O)F  0.0
C=C(C(=O)F)N(C)C=N  3.3 ± 0.6
CN1C=[NH+]C/C1=C(\[O-])F  16.3 ± 0.6

C/C=C1\CC=C=NC1  0.0
C=C1CN=C=CC1C  0.8 ± 0.6
C=C=NCC1=CC1C  22.3 ± 0.6
CC=C=NCC1=CC1  23.6 ± 0.6
C#CN1C[C@]12C[C@@H]2C  31.1 ± 0.6
C#CNCC1=CC1C  37.2 ± 0.6
C=[C-][N+]1=C[C@]12C[C@@H]2C  73.8 ± 0.6

O=C(Br)C1CC=CC1  0.0
OC(Br)=C1CC=CC1  17.4 ± 0.6
C=CC1CC=C(Br)O1  29.7 ± 0.6
O[C@@]1(Br)[C@H]2C=C[C@@H]1C2  41.3 ± 0.6

C/C(CC=C=S)=C(\N)S  0.0
C#CSC1(N)SC1(C)C  13.8 ± 0.6
C#CSC(N)(S)C(=C)C  18.8 ± 0.6
C#CSC([NH3+])([S-])C(=C)C  41.2 ± 0.6

C=C/C=C/C(=C)C(N)O  0.0
C=C(C=N)C(O)/C=C/C  0.9 ± 0.6
C=C1[C@H](N)O[C@H]1/C=C/C  12.8 ± 0.6
C=C[C@H]1[C@@H]2O[C@@H](N)[C@]12C  25.1 ± 0.6
C#CC(N)O/C=C/CC  31.2 ± 0.6

CC(=C=S)c1oc(N)cc1F  0.0
CC(=C=S)C1=C(F)CC(=N)O1  3.7 ± 0.8
CC(=C=S)/C(O)=C(\F)CC#N  6.3 ± 0.8
CC(=C=S)C(=O)/C(F)=C\C=N  6.8 ± 0.8
CC(=C=S)C(=O)C(F)C=C=N  16.2 ± 0.8

CN[Si]1(C)CN1  0.0
CN[SiH](C)C=N  2.1 ± 0.5
C/N=[Si](\C)NC  2.9 ± 0.4
C=[Si](CN)NC  24.6 ± 0.4
C/N=[Si](\C)CN  24.7 ± 0.4
[CH2-]/[NH+]=[Si](/C)NC  25.5 ± 0.4

CCCCC(O)C(C)=O  0.0
CC1(C)OCCCC1O  3.0 ± 0.4
CC(C)(O)C1CCCO1  3.2 ± 0.4
CC(C)C(O)CCC=O  7.4 ± 0.4
CCCOC(C)(C)C=O  14.8 ± 0.4
CC(C)OCCCC=O  15.1 ± 0.4